Partners for C=CCl: lowest calculated barriers found (gas phase, no zero-point energy; relative to the pair in contact; products in contact; ±1.5 kJ/mol)

- fluoride → C#C.F.[Cl-] (barrier 33 kJ/mol, reaction energy -35 kJ/mol)
- protonated formaldehyde → OCC[CH+]Cl (barrier 28 kJ/mol, reaction energy -22 kJ/mol)
- nitrite → C=CON=O.[Cl-] (barrier 133 kJ/mol, reaction energy -41 kJ/mol)
- hydronium → CC([OH2+])Cl (barrier 18 kJ/mol, reaction energy -46 kJ/mol)
- hydroxide → C=[C-]Cl.O (barrier 2 kJ/mol, reaction energy -23 kJ/mol)
- tert-butyl cation → CC(C)CC[CH+]Cl (barrier 88 kJ/mol, reaction energy 1 kJ/mol)